Computed activation energies (electronic energies, gas phase; relative to separate molecules; closed-shell steps only; machine-learned potential)

NCC[C:1]12C(N=C(F)F)=C1[CH2:2]2 → NCC[C:1]1=C(N=C(F)F)C1=[CH2:2] (ring opening): broken C1–C2; barrier 37.1 ± 0.8 kcal/mol

NC[CH2:1][C:2]12C[C:3]1=C2N=C(F)F → NC/[CH:1]=[C:2]1/C[CH:3]=C1N=C(F)F (rearrangement): broken C1–H4, C2–C3; formed C3–H4; barrier 47.7 ± 0.8 kcal/mol

NCC[C:1]12C(N=C(F)F)=[C:3]1[CH2:2]2 → NCC[C:1]1=[CH:2][CH:3]=C1N=C(F)F (rearrangement): broken C1–C3, C2–H4; formed C3–H4; barrier 51.4 ± 0.8 kcal/mol

NC[CH2:1][C:2]12CC1=[C:3]2N=[C:4](F)F → NC/[CH:1]=[C:2]1\CC1=[C:3]=N[CH:4](F)F (rearrangement): broken C1–H5, C2–C3; formed C4–H5; barrier 53.2 ± 0.8 kcal/mol

* * *

FC(F)C1CC[CH:1]=[CH:2]1.O[c:3]1cc[cH:4]cc1 → O[C@@:3]12C=C[C@@H:4](C=C1)[C@@H:1]1CC[C@@H](C(F)F)[C@@H:2]12 ([4+2] cycloaddition): formed C1–C4, C2–C3; barrier 38.4 ± 1.1 kcal/mol

FC(F)C1CC[CH:1]=[CH:2]1.O[c:3]1cc[cH:4]cc1 → O[C@@:3]12C=C[C@@H:4](C=C1)[C@@H:2]1[C@H](C(F)F)CC[C@@H:1]12 ([4+2] cycloaddition): formed C1–C3, C2–C4; barrier 44.1 ± 1.1 kcal/mol

FC(F)[CH:2]1C=[CH:1]CC1.Oc1ccc[cH:3][cH:4]1 → OC1=CC=C[C@H:3]([C@H:1]2C=[C:2](C(F)F)CC2)[CH2:4]1 (addition): broken C2–H5; formed C1–C3, H5–C4; barrier 51.2 ± 1.1 kcal/mol

* * *

CC(CC[SH:1])C[C:2](=O)[Cl:3] → CC1CC[S:1][C:2](=O)C1.[ClH:3] (loss of hydrogen chloride): broken S1–H4, C2–Cl3; formed S1–C2, Cl3–H4; barrier 30.6 ± 0.6 kcal/mol

CC(CCS)[CH2:1][C:2](=O)[Cl:3] → CC(CCS)[CH:1]=[C:2]=O.[ClH:3] (loss of hydrogen chloride): broken C1–H4, C2–Cl3; formed Cl3–H4; barrier 45.7 ± 0.6 kcal/mol

CC(CCS)[CH2:1]C(Cl)=[O:2] → CC(CCS)/[CH:1]=C(/Cl)[OH:2] ([1,3] hydrogen shift): broken C1–H3; formed O2–H3; barrier 81.3 ± 0.6 kcal/mol

CC(CC[SH:1])[CH2:2][C:3](=O)Cl → CC(CC[S:1][C:3](=O)Cl)[CH3:2] (rearrangement): broken S1–H4, C2–C3; formed S1–C3, C2–H4; barrier 81.6 ± 0.6 kcal/mol

CC(CCS)[CH2:1][C:2](=O)[Cl:3] → CC(CCS)[CH2:1][Cl:3].[O+]#[C-:2] (loss of carbon monoxide): broken C1–C2, C2–Cl3; formed C1–Cl3; barrier 83.7 ± 0.6 kcal/mol

CC(CC(=O)Cl)[CH2:1][CH2:2][SH:3] → CC(CC(=O)Cl)[CH3:1].[CH2:2]=[S:3] (fragmentation): broken C1–C2, S3–H4; formed C1–H4; barrier 84.2 ± 0.6 kcal/mol

* * *

OCCC1CC[CH:1]=[CH:2]1.[N+](#[CH:3])[O-:4] → OCC[C@H]1CC[C@@H:1]2[C@H:2]1[CH:3]=N[O:4]2 ([3+2] cycloaddition): formed C1–O4, C2–C3; barrier 12.6 ± 0.8 kcal/mol

OCCC1CC[CH:1]=[CH:2]1.[N+](#[CH:3])[O-:4] → OCC[C@H]1CC[C@H:1]2[C@@H:2]1[O:4]N=[CH:3]2 ([3+2] cycloaddition): formed C1–C3, C2–O4; barrier 16.2 ± 0.8 kcal/mol

C1=CC(CC[OH:1])CC1.[N+](#[CH:2])[O-:3] → C1=CC(CC[O:1]/[CH:2]=N\[OH:3])CC1 (addition): broken O1–H4; formed O1–C2, H4–O3; barrier 26.0 ± 0.8 kcal/mol

* * *

O=[N+:2]([c:1]1ccc(/C=[NH+]/[B-](F)(F)F)cc1)[O-:3] → O=[N:2][O:3][c:1]1ccc(/C=[NH+]/[B-](F)(F)F)cc1 ([1,2] shift of a group): broken C1–N2; formed C1–O3; barrier 61.7 ± 1.1 kcal/mol

* * *

CC/[C:3](=C/[CH2:4]CC)C(C)[CH:2]=[CH2:1] → CC[C:3]1(/C=[CH:4]/CC)[C@@H](C)[C@@H:2]1[CH3:1] (rearrangement): broken C4–H5; formed C1–H5, C2–C3; barrier 41.3 ± 0.5 kcal/mol

CC/C(=C/[CH2:3]CC)C(C)[CH:2]=[CH2:1] → CCC1=C[C@@H:3](CC)[C@H:2]([CH3:1])[C@@H]1C (rearrangement): broken C3–H4; formed C1–H4, C2–C3; barrier 85.4 ± 0.5 kcal/mol

CCC/C=C(/C[CH3:3])C(C)[CH:2]=[CH2:1] → CCC/C=C1/C[CH2:3][C@@H:2]([CH3:1])[C@@H]1C (rearrangement): broken C3–H4; formed C1–H4, C2–C3; barrier 93.2 ± 0.5 kcal/mol